Loss of formaldehyde: 6 computed examples (gas phase, electronic energies; products apart; closed-shell steps only; from a machine-learned potential)

(reaction energy, barrier; kcal/mol)
CCC1OP1CO>>C=O.CCC1OP1  24.1 ± 0.5  48.4 ± 0.5
OCSC[SiH](Br)CO>>C=O.OC[SiH](Br)CS  18.7 ± 0.6  52.2 ± 0.6
COC1(F)CCN(C)C=C1Cl>>C=O.CN1CCC(F)=C(Cl)C1  23.1 ± 0.8  57.2 ± 0.8
OC/C(F)=C/OC1CS1>>C=O.F/C=C\OC1CS1  21.9 ± 0.6  83.3 ± 0.6
COC1=C=CC(C)=C1>>C=O.CC1C=C=C=C1  44.8 ± 2.0  84.8 ± 2.0
CC1=C(F)C(CO)CN1>>C=O.CC1=C(F)CCN1  20.7 ± 0.6  102.1 ± 0.6